Lowest calculated barriers found (gas phase, no zero-point energy; reactants and products apart; closed-shell steps only; machine-learned potential)

# BrC1=CP2CCC(N2)O1

| product | reaction energy (kcal/mol) | barrier (kcal/mol) |
|---|---|---|
| C=C[C@@H]1NP=C[C@@H](Br)O1 | +19.7 ± 0.7 | 68.9 ± 0.7 |


# C[C@@]1(O)CO[C@](C)(F)C1

| product | reaction energy (kcal/mol) | barrier (kcal/mol) |
|---|---|---|
| C=C1CC(C)(O)CO1.F | +22.5 ± 0.6 | 53.9 ± 0.6 |
| C=C1COC(C)(F)C1.O | +17.9 ± 0.6 | 73.1 ± 0.7 |
| CC1=CC(C)(F)OC1.O | +15.2 ± 0.6 | 73.5 ± 0.6 |
| C=C(F)CC(C)(O)CO | +20.6 ± 0.6 | 78.6 ± 0.6 |
| CC(=O)COC(C)(C)F | +8.7 ± 0.6 | 86.6 ± 0.7 |
| COC(C)(F)CC(C)=O | +10.7 ± 0.6 | 90.1 ± 0.7 |
| C.CC1(F)CC(=O)CO1 | +11.4 ± 0.6 | 90.8 ± 0.7 |


# N#CC(=C=S)N1CO1

| product | reaction energy (kcal/mol) | barrier (kcal/mol) |
|---|---|---|
| N#CC1=NCOC1=S | -76.0 ± 0.6 | 16.5 ± 2.1 |
| N#C/C(C=S)=N/C=O | -58.8 ± 0.6 | 16.7 ± 2.1 |
| C=O.N#CC1=NC1=S | -7.0 ± 0.6 | 22.4 ± 0.6 |


# CC(=O)Oc1ccco1.[CH2-][S+](C)C

| product | reaction energy (kcal/mol) | barrier (kcal/mol) |
|---|---|---|
| CC(=O)O[C@@H]1C=C[C@@H]([CH-][S+](C)C)O1 | -16.8 ± 0.9 | 40.8 ± 0.9 |
| [CH2-][S+](C)CC1C=CC(OC(C)=O)O1 | -13.5 ± 0.9 | 64.5 ± 0.9 |


# CSC1=C(F)NC1S

| product | reaction energy (kcal/mol) | barrier (kcal/mol) |
|---|---|---|
| CS/C(=C\S)C(=N)F | -28.3 ± 0.6 | 18.3 ± 0.6 |
| CS/C(C=S)=C(/N)F | -29.7 ± 0.6 | 33.1 ± 0.6 |
| CSC(C=S)C(=N)F | -22.4 ± 0.6 | 38.4 ± 0.6 |
| CSC1C(S)=[NH+][C-]1F | +31.3 ± 0.6 | 58.1 ± 0.6 |


# N=CCC1(F)CN1N

| product | reaction energy (kcal/mol) | barrier (kcal/mol) |
|---|---|---|
| C=C(CC=N)N=N.F | -5.0 ± 0.6 | 36.3 ± 0.6 |
| CC(F)(CC=N)N=N | -20.4 ± 0.6 | 42.0 ± 0.6 |
| N[C@@H]1C[C@@]2(F)CN2N1 | -10.0 ± 0.6 | 46.8 ± 0.6 |
| N=CCC1(F)[CH-]N1[NH3+] | +54.0 ± 0.6 | 60.6 ± 0.6 |
| N.N=CCC1(F)C=N1 | -1.3 ± 0.6 | 68.3 ± 0.6 |


# CSC1(F)CCN1

| product | reaction energy (kcal/mol) | barrier (kcal/mol) |
|---|---|---|
| CSC1=NCC1.F | +9.3 ± 0.5 | 35.1 ± 0.5 |
| CSC1=CCN1.F | +22.3 ± 0.5 | 42.4 ± 0.5 |
| CS.FC1=NCC1 | +19.6 ± 0.5 | 57.4 ± 0.5 |
| CNCCC(F)=S | -2.2 ± 0.5 | 73.1 ± 0.5 |


# CCC(CC)O/C(C)=C(\C)O

| product | reaction energy (kcal/mol) | barrier (kcal/mol) |
|---|---|---|
| C.CCC(CC)OC(C)=C=O | +23.3 ± 0.4 | 95.0 ± 0.5 |